Isomers, calculated energies in kJ/mol (gas phase, no zero-point energy; best shapes found; machine-learned potential)

| isomer | energy |
|---|---|
| C=CC(=C)C(C)C | 0 |
| CC(C)C1=CCC1 | 34 ± 1 |
| CCC=C=C(C)C | 45 ± 1 |

| isomer | energy |
|---|---|
| C=CC(=C)NC(C)=O | 0 |
| CC(=O)NC1=CCC1 | 30 ± 2 |
| CCC=C=NC(C)=O | 65 ± 2 |
| C/C(O)=N\C1=CCC1 | 79 ± 2 |

| isomer | energy |
|---|---|
| C=CCC1=CC(C(C)=O)C1 | 0 |
| C=CCC1(CC=O)C=CC1 | 36 ± 2 |
| C=CCC(=C)/C=C\C1CO1 | 93 ± 2 |
| C1=C2CCC[C@H]2[C@H]1[C@@H]1CO1 | 98 ± 2 |
| C=CCC1=C[C@@H]([C@@H]2CO2)C1 | 118 ± 2 |

| isomer | energy |
|---|---|
| CC1CCCCCB1O | 0 |
| CB1CCCCC1CO | 166 ± 3 |
| CCCCCCB1CO1 | 179 ± 3 |
| CC1CCCCB1CO | 184 ± 3 |
| CCCCC(C)B1CO1 | 184 ± 3 |
| CB(CO)C1CCCC1 | 198 ± 3 |
| C/C=C/CCCBCO | 298 ± 3 |

| isomer | energy |
|---|---|
| C=C(/C=C\C=O)CC(C)=O | 0 |
| CC(=O)CC1=CC(C=O)C1 | 31 ± 2 |
| CC(=O)CC1=C/C(=C/O)C1 | 63 ± 2 |
| C[C@@H]1CC2=C[C@H](C=O)[C@H]2O1 | 111 ± 2 |
| CC(=O)CC1=C[C@@H]2[C@H](O)[C@H]12 | 136 ± 2 |

| isomer | energy |
|---|---|
| C#CC/C=C/C(=C)C1CCC1 | 0 |
| C#CCC1C=C(C2CCC2)C1 | 37 ± 2 |
| C=C=CC1(C2CCC2)C=CC1 | 42 ± 2 |

| isomer | energy |
|---|---|
| CC(=S)N(C)CS | 0 |
| CS/C(C)=N/CS | 25 ± 2 |
| C=C(S)N(C)CS | 80 ± 2 |
| CN1[C@@H](S)[C@]1(C)S | 113 ± 2 |
| C/C(S)=[N+](/C)C[S-] | 141 ± 2 |
| C=C([S-])[NH+](C)CS | 146 ± 2 |
| C=[N+](C)C(C)([S-])S | 153 ± 2 |

| isomer | energy |
|---|---|
| C=C1C=C(C)C(=C)C1C | 0 |
| C=C1C(C)=C[C@@]12C[C@@H]2C | 171 ± 2 |
| C=C=C(C)/C=C\CC=C | 177 ± 2 |
| C=C/C(C)=C\C1=C(C)C1 | 204 ± 2 |
| C=C=C(C)/C=C1/CC1C | 223 ± 2 |
| C=C(C)/C(C)=C\C1=CC1 | 230 ± 2 |

| isomer | energy |
|---|---|
| C=C(C#N)/C=C/C | 0 |
| C=CCC(=C)C#N | 26 ± 2 |
| CC1C=C(C#N)C1 | 44 ± 2 |
| C[C@H]1[C@@H]2[C@H](C#N)[C@H]12 | 118 ± 2 |
| N=C=C1C[C@@H]2C[C@H]12 | 197 ± 2 |

| isomer | energy |
|---|---|
| C=C1SCC(=O)C1C | 0 |
| CC=C=CC(=O)CS | 119 ± 2 |
| C#CC(C)C(=O)CS | 141 ± 2 |
| C#C/C(C)=C(/O)CS | 155 ± 2 |
| CC1=C=COC1CS | 297 ± 2 |